Lowest calculated barriers found (electronic energies, gas phase; reactants and products apart; machine-learned potential, ±0.7 kcal/mol)

Reactant: COP(=O)(OC)OCCF.O=P(O)(O)O
Product: COP(O)(OC)(OCCF)OP(=O)(O)O
Reaction energy: 5 kcal/mol
Barrier: 11 kcal/mol

* * *

Reactant: CCCOP(=O)(OC)OC.[SiH4]
Product: CCCO[PH](OC)(OC)O[SiH3]
Reaction energy: 0 kcal/mol
Barrier: 30 kcal/mol

Reactant: CCCOP(=O)(OC)OC.[SiH4]
Product: C.CCCOP(=O)(OC)O[SiH3]
Reaction energy: -46 kcal/mol
Barrier: 72 kcal/mol

* * *

Reactant: COP(=O)(OC)OC.[SiH4]
Product: CO[PH](OC)(OC)O[SiH3]
Reaction energy: 2 kcal/mol
Barrier: 31 kcal/mol

Reactant: COP(=O)(OC)OC.[SiH4]
Product: COP(O)([SiH3])(OC)OC
Reaction energy: 29 kcal/mol
Barrier: 60 kcal/mol

Reactant: COP(=O)(OC)OC.[SiH4]
Product: COP(=O)(OC)OC[SiH3].[H][H]
Reaction energy: 9 kcal/mol
Barrier: 81 kcal/mol